Calculated reaction path (gas phase, electronic energies; ±3 kJ/mol)

C=CC1=C[Si]1(C)C → C=[Si](C)C=C=CC

Start (Å)
C -2.683 1.800 -0.762
C -1.809 0.847 -1.101
C -0.813 0.315 -0.179
C -0.721 0.183 1.161
Si 0.753 -0.436 0.332
C 1.082 -2.259 0.157
C 2.345 0.527 0.316
H -3.398 2.185 -1.475
H -2.690 2.221 0.235
H -1.806 0.464 -2.113
H -1.397 0.408 1.975
H 1.688 -2.621 0.988
H 1.627 -2.472 -0.764
H 0.148 -2.820 0.142
H 2.151 1.594 0.405
H 2.898 0.351 -0.608
H 2.987 0.222 1.144

Saddle point (Å), 204 kJ/mol above the start
C -0.707 1.680 -1.202
C -1.441 0.535 -0.763
C -1.438 0.172 0.538
C -1.036 -0.164 1.732
Si 0.613 -0.529 0.987
C 0.785 -2.200 0.171
C 1.466 0.842 0.233
H -0.746 1.896 -2.264
H -0.762 2.566 -0.580
H -1.805 -0.185 -1.487
H -1.519 -0.114 2.693
H 1.344 -2.894 0.798
H 1.315 -2.101 -0.777
H -0.196 -2.633 -0.021
H 1.547 1.752 0.822
H 0.537 1.274 -0.750
H 2.401 0.606 -0.272

Product (Å), 65 kJ/mol from the start
C -2.419 1.080 -1.559
C -2.145 0.241 -0.343
C -1.138 0.435 0.468
C -0.089 0.601 1.241
Si 1.485 -0.273 0.881
C 1.419 -1.346 -0.630
C 2.860 -0.079 1.864
H -2.464 0.457 -2.454
H -3.378 1.589 -1.466
H -2.834 -0.565 -0.115
H -0.161 1.266 2.096
H 0.685 -2.143 -0.510
H 2.396 -1.791 -0.808
H 1.134 -0.765 -1.507
H 2.858 0.553 2.742
H -1.643 1.829 -1.696
H 3.792 -0.585 1.650

Changing bonds at start, saddle and product (Å; atoms numbered as listed): C3-Si5 1.81, 2.21, 2.75; C7-H16 1.09, 1.42, 6.05; C1-H16 5.77, 1.39, 1.09


C#COC(SNO)C1=NC1 → O=C=CN1C/C1=C\SNO ([3,3] sigmatropic shift)

Start (Å)
C -2.950 0.465 -1.319
C -1.943 -0.140 -1.063
O -0.847 -0.798 -0.785
C 0.119 0.010 -0.072
S 1.644 -0.908 0.078
N 2.273 -0.580 -1.475
O 3.418 0.280 -1.405
C -0.389 0.321 1.284
N -0.604 1.314 2.017
C -0.918 -0.104 2.562
H -3.847 0.981 -1.548
H 0.302 0.926 -0.634
H 2.644 -1.451 -1.837
H 3.113 1.071 -1.858
H -0.253 -0.468 3.333
H -1.966 -0.347 2.657

Saddle point (Å), 87 kJ/mol above the start
C -2.974 0.617 -0.265
C -2.112 -0.039 -0.868
O -1.051 -0.601 -1.151
C 0.433 0.178 -0.113
S 1.631 -1.057 -0.020
N 2.439 -0.739 -1.492
O 3.748 -0.203 -1.254
C -0.335 0.477 1.018
N -1.309 1.277 1.283
C -1.110 0.015 2.146
H -3.838 1.217 -0.115
H 0.597 0.941 -0.862
H 2.622 -1.635 -1.930
H 3.670 0.693 -1.594
H -0.759 0.184 3.153
H -1.860 -0.751 2.000

Product (Å), -134 kJ/mol from the start
C -2.677 0.836 -0.081
C -2.749 -0.001 -1.103
O -2.805 -0.697 -2.032
C 0.445 -0.147 -0.620
S 1.586 -1.424 -0.284
N 3.020 -0.642 -0.808
O 3.718 -0.023 0.290
C -0.350 0.298 0.347
N -1.447 1.110 0.587
C -0.944 0.174 1.660
H -3.565 1.357 0.230
H 0.377 0.238 -1.629
H 3.652 -1.377 -1.102
H 3.586 0.911 0.112
H -0.522 0.679 2.516
H -1.535 -0.714 1.853

Changing bonds at start, saddle and product (Å; atoms numbered as listed): O3-C4 1.45, 1.97, 3.59; C1-N9 4.17, 2.37, 1.43


CC=C=C[C@H](C)[C@@](C)(Cl)NO → CC=C=C/C(C)=C(/C)NO.Cl (loss of hydrogen chloride)

Start (Å)
C -1.204 -2.489 -2.713
C -1.827 -2.170 -1.382
C -1.582 -1.074 -0.713
C -1.287 0.025 -0.066
C -0.160 0.109 0.936
C -0.676 0.755 2.222
C 1.104 0.834 0.435
C 2.275 0.691 1.391
Cl 1.642 -0.020 -1.136
N 0.919 2.221 0.186
O 0.002 2.492 -0.850
H -0.509 -1.708 -3.008
H -1.968 -2.589 -3.483
H -0.661 -3.434 -2.665
H -2.518 -2.893 -0.961
H -1.878 0.918 -0.222
H 0.166 -0.911 1.145
H -1.539 0.195 2.580
H 0.073 0.759 3.012
H -0.982 1.782 2.033
H 3.180 1.092 0.940
H 2.069 1.234 2.311
H 2.440 -0.358 1.619
H 1.803 2.641 -0.082
H 0.267 1.915 -1.585

Saddle point (Å), 119 kJ/mol above the start
C -1.259 -1.278 -3.239
C -1.628 -1.548 -1.810
C -1.524 -0.688 -0.835
C -1.387 0.174 0.152
C -0.177 0.229 1.040
C -0.554 0.201 2.514
C 0.978 0.981 0.679
C 2.162 0.989 1.591
Cl 1.222 -2.369 0.913
N 1.207 1.524 -0.493
O 0.309 1.709 -1.518
H -0.864 -0.273 -3.368
H -2.128 -1.393 -3.886
H -0.504 -1.991 -3.570
H -1.993 -2.539 -1.561
H -2.232 0.807 0.415
H 0.421 -0.891 0.903
H -1.164 -0.681 2.696
H 0.320 0.125 3.156
H -1.126 1.086 2.799
H 3.048 1.378 1.092
H 1.956 1.601 2.466
H 2.352 -0.040 1.905
H 2.127 1.826 -0.764
H -0.416 1.078 -1.333

Product (Å), 75 kJ/mol from the start
C -1.157 -0.958 -3.248
C -1.460 -1.333 -1.826
C -1.488 -0.504 -0.813
C -1.495 0.290 0.237
C -0.330 0.501 1.128
C -0.642 0.220 2.576
C 0.906 0.883 0.730
C 2.108 0.836 1.633
Cl 1.169 -2.626 0.659
N 1.265 1.466 -0.489
O 0.274 1.860 -1.392
H -0.975 0.109 -3.354
H -1.987 -1.231 -3.898
H -0.275 -1.494 -3.601
H -1.663 -2.380 -1.622
H -2.438 0.739 0.541
H 0.683 -1.429 0.672
H -0.770 -0.850 2.758
H 0.124 0.594 3.248
H -1.583 0.703 2.844
H 3.011 0.714 1.036
H 2.212 1.771 2.184
H 2.056 0.009 2.336
H 1.996 0.969 -0.982
H -0.391 1.158 -1.411

Changing bonds at start, saddle and product (Å; atoms numbered as listed): C5-H17 1.09, 1.28, 2.23; C7-Cl9 1.87, 3.37, 3.52; Cl9-H17 2.86, 1.68, 1.29